Loss of carbon dioxide, calculated (gas phase, no zero-point energy; reactants and products apart; closed-shell steps only)

(barrier, reaction energy; kJ/mol)
C#CCC(=O)O.CN → C#CC.CN.O=C=O: 164 ± 2, -38 ± 2
C=CCC(=O)CCC(=O)O → C=CCC(=O)CC.O=C=O: 325 ± 2, -15 ± 2
O=C(O)c1cccc(CCl)c1 → ClCc1ccccc1.O=C=O: 313 ± 3, -11 ± 3
C=CCC(=O)CCC(=O)CC(=O)O → C=CCC(=O)CCC(=C)O.O=C=O: 128 ± 2, 26 ± 2
C=C=C(C)OC(=O)ON → C=C(N)C(C)=O.O=C=O: 241 ± 9, -338 ± 3
O=C(O)Cc1cccc(CCl)c1 → Cc1cccc(CCl)c1.O=C=O: 312 ± 4, -26 ± 4
O=C(O)CC(=O)CCC(=O)[SiH3] → CC(=O)CCC(=O)[SiH3].O=C=O: 315 ± 3, -29 ± 3
C=CCC(=O)CCC(=O)CC(=O)O → C=CCC(=O)CCC(C)=O.O=C=O: 312 ± 2, -29 ± 2
O=CCCC(=O)C(=O)O → O=C=O.O=CCCC=O: 330 ± 2, -19 ± 2
O=C(CCl)CCC(=O)C(=O)O → O=C=O.O=CCCC(=O)CCl: 342 ± 3, -21 ± 3
C/C(N)=C(/Cl)OC(=O)O → CC(N)C(=O)Cl.O=C=O: 145 ± 3, -87 ± 3
NCC(=O)CCC(=O)CC(=O)O → CC(=O)CCC(=O)CN.O=C=O: 326 ± 4, -35 ± 4